Loss of isocyanic acid: 6 computed examples (electronic energies, gas phase; products apart; closed-shell steps only; machine-learned potential, ±0.6 kcal/mol)

reaction energy in kcal/mol
- C=C1CCCC1C(=C)NC=O → C=CC1CCCC1=C.N=C=O: 11
- NC(=O)C(O)/N=C/[SiH3] → N=C=O.O/C=N\C[SiH3]: 13
- N#CO/N=C(\N)OC#N → N#CON=C=N.N=C=O: 3
- CCCOC(N)=O → CCCO.N=C=O: 25
- C/C(SN=C=O)=C1\CP1 → CC(=S)C1=PC1.N=C=O: 2
- CC(=S)C(C)OC#N → C=CC(C)=S.N=C=O: -10